Easiest reactions found, calculated (electronic energies, gas phase; reactants and products apart; closed-shell steps only; from a machine-learned potential)

**C=C=CC1=CO1.NCC1=NOC1**
* C=C=CC(=O)C=[N+]=C(CN)C[O-], reaction energy -71 ± 1 kcal/mol; barrier -2 ± 1 kcal/mol


**C=C(C)[C@H](F)[C@@H]1CC1(C)C**
* C=C(C)C(F)/C=C/C(C)C, reaction energy -4 ± 1 kcal/mol; barrier 73 ± 2 kcal/mol
* C=C(C)/C(F)=C\C(C)(C)C, reaction energy -3 ± 1 kcal/mol; barrier 77 ± 2 kcal/mol


**C=C(N)SC(C)(CN)COC**
* CC(N)=S.COC/C(C)=C/N, reaction energy 2 ± 1 kcal/mol; barrier 42 ± 1 kcal/mol
* COCC(C)(CN)SC(C)=N, reaction energy -5 ± 1 kcal/mol; barrier 61 ± 1 kcal/mol
* COCC(C)(CN)CC(N)=S, reaction energy -19 ± 1 kcal/mol; barrier 68 ± 2 kcal/mol
* C=C(N)SC(C)COC.C=N, reaction energy 23 ± 1 kcal/mol; barrier 98 ± 1 kcal/mol


**COC(N)(CN)P(C)O**
* CO.CP(O)C(=N)CN, reaction energy 13 ± 1 kcal/mol; barrier 55 ± 1 kcal/mol


**C[Si](C)(Cl)CBr**
* C[Si](C)(Br)CCl, reaction energy 4 ± 1 kcal/mol; barrier 42 ± 1 kcal/mol
* CC[Si](C)(Cl)Br, reaction energy -25 ± 1 kcal/mol; barrier 64 ± 1 kcal/mol
* C[Si](C)=CBr.Cl, reaction energy 81 ± 1 kcal/mol; barrier 82 ± 1 kcal/mol
* C=[Si](C)CBr.Cl, reaction energy 82 ± 1 kcal/mol; barrier 82 ± 1 kcal/mol
* C=[Si](C)Cl.CBr, reaction energy 58 ± 1 kcal/mol; barrier 99 ± 1 kcal/mol


**C=C(F)/N=N\CN**
* C/C(F)=N\N=C\N, reaction energy -36 ± 1 kcal/mol; barrier 28 ± 1 kcal/mol


**CCC1=[O+][BH2-]C(CC)O1**
* CCCBOC(=O)CC, reaction energy -25 ± 1 kcal/mol; barrier 28 ± 1 kcal/mol
* CC[C@H]1OB[C@@H](CC)O1, reaction energy -13 ± 1 kcal/mol; barrier 38 ± 1 kcal/mol
* C/C=C1\OC(CC)[BH2-][OH+]1, reaction energy 38 ± 1 kcal/mol; barrier 79 ± 1 kcal/mol
* CC[C@]12CC[C@H]([BH2-][OH+]1)O2, reaction energy 18 ± 1 kcal/mol; barrier 84 ± 1 kcal/mol


**OCC1=NOC1**
* C=C(CO)N=O, reaction energy 0 ± 2 kcal/mol; barrier 37 ± 1 kcal/mol
* C=O.N=C=CO, reaction energy -3 ± 1 kcal/mol; barrier 64 ± 1 kcal/mol


**C=CC(C=N)(CCl)N=C**
* C#N.C=N/C(=C/C)CCl, reaction energy 2 ± 1 kcal/mol; barrier 42 ± 1 kcal/mol
* C#N.C=C/C(CCl)=N\C, reaction energy 2 ± 1 kcal/mol; barrier 43 ± 1 kcal/mol
* C#C.C/N=C(\C=N)CCl, reaction energy 35 ± 1 kcal/mol; barrier 69 ± 1 kcal/mol
* C=NC1(CCl)C=NCC1, reaction energy -18 ± 1 kcal/mol; barrier 85 ± 1 kcal/mol
* C=N[C@]1(CCl)C=N[C@H]1C, reaction energy 3 ± 1 kcal/mol; barrier 86 ± 1 kcal/mol
* C#N.C=CC(CCl)N=C, reaction energy 6 ± 1 kcal/mol; barrier 90 ± 1 kcal/mol


**C[C@H](O)[C@@](C)(CN)OC=O**
* C[C@H](O)[C@@]1(C)CN[C@H](O)O1, reaction energy 2 ± 1 kcal/mol; barrier 45 ± 1 kcal/mol
* C[C@@H]1O[C@@H](O)O[C@]1(C)CN, reaction energy 4 ± 1 kcal/mol; barrier 47 ± 1 kcal/mol
* C[C@H](OC=O)[C@](C)(O)CN, reaction energy -2 ± 1 kcal/mol; barrier 62 ± 1 kcal/mol
* C[C@H](O)[C@](C)(O)CN.[C-]#[O+], reaction energy 9 ± 1 kcal/mol; barrier 70 ± 1 kcal/mol
* CC(CN)OC=O.CC=O, reaction energy 15 ± 1 kcal/mol; barrier 80 ± 1 kcal/mol
* C=N.C[C@H](O)[C@H](C)OC=O, reaction energy 23 ± 1 kcal/mol; barrier 108 ± 1 kcal/mol


**O=C(Cl)C1=CCP1**
* C=CC(=P)C(=O)Cl, reaction energy 5 ± 1 kcal/mol; barrier 25 ± 1 kcal/mol
* C=CC(=C=O)PCl, reaction energy -9 ± 1 kcal/mol; barrier 34 ± 1 kcal/mol
* Cl.O=C=C1C=CP1, reaction energy 28 ± 1 kcal/mol; barrier 52 ± 1 kcal/mol
* O=C(Cl)[C@H]1[C@@H]2CP21, reaction energy 0 ± 1 kcal/mol; barrier 53 ± 2 kcal/mol
* ClC1=C2PCC2O1, reaction energy 50 ± 1 kcal/mol; barrier 66 ± 1 kcal/mol
* O=C(Cl)C1=PCC1, reaction energy -3 ± 1 kcal/mol; barrier 67 ± 1 kcal/mol


**CNOC#CC(=O)C(F)(Br)Br**
* C=N.O=C=CC(=O)C(F)(Br)Br, reaction energy -56 ± 1 kcal/mol; barrier 14 ± 1 kcal/mol